Isomers by computed energy, kcal/mol (gas phase, electronic energies; best shapes found)

CNC(=O)CC(C)(S)S  0.0
CC(S)(S)CC(=O)CN  13.5 ± 0.6
C/N=C(/O)CC(C)(S)S  15.7 ± 0.6
CC(S)(S)CC1(O)CN1  35.2 ± 0.6
[CH2-]/[NH+]=C(\O)CC(C)(S)S  58.2 ± 0.6

---

C/C=C(C=N)\C(=N\O)SC  0.0
C=CC(C=N)/C(=N/O)SC  7.4 ± 0.7
CS/C(=N\O)C1=CNC1C  14.1 ± 0.7
CS/C(NO)=C1/C=NC1C  23.6 ± 0.7

---

C[C@H]1[C@@H]2CNN=C[C@]12F  0.0
CC1C=CNNC=C1F  7.9 ± 0.6
C=CC(C)/C(F)=C\N=N  12.9 ± 0.6
C[C@H]1[C@@H]2CNN[C][C@]12F  38.0 ± 0.6

---

N#C/C=C1/CONP1O  0.0
N#CC/C=C/ONP=O  2.8 ± 0.6
N#CCC1=CO[NH2+]P1[O-]  9.3 ± 0.6
N#CCC12CONP1O2  11.2 ± 0.6
N#CCC1(O)CON=P1  18.3 ± 0.6
C=C(CC#N)O/P=[NH+]/[O-]  24.4 ± 0.6
C=C=NP1NOCC1=O  31.4 ± 0.6
N#CCC1=[O+][P-]NOC1  44.4 ± 2.1